Ring closure (ring of 5), calculated barrier and reaction energy (gas phase, no zero-point energy)

barrier, reaction energy in kcal/mol
N#CC(=S)N=C=N>>N#Cc1n[c-][nH+]s1  25.4 ± 0.5  21.3 ± 0.5
C[C@@H]1N(N)[C@]1(C)C#CO>>C[C@@H]1N2[NH2+]C(O)=[C-][C@]12C  20.3 ± 0.6  17.1 ± 0.6
CC/C(C=S)=N/S>>CCC1=CS[SH]=N1  18.6 ± 0.6  14.2 ± 0.5
C#CC(=O)OC=C=N>>[NH+]#CC1C=C=C([O-])O1  30.9 ± 0.6  26.7 ± 2.1
CC=C=N/C=C/C>>C[C@@H]1C#[N+][CH-][C@@H]1C  54.5 ± 0.5  40.7 ± 2.1